Substituent effects on [R]NC(=O)NCOC ([1,3] hydrogen shift), calculated (gas phase, electronic energies; lowest routes found; ±3 kJ/mol)

R = isopropyl: COCNC(=O)NC(C)C → COC[NH2+]/C([O-])=N/C(C)C

barrier, kJ/mol
COCNC(=O)NS(C)(=O)=O → COC[NH2+]C(=O)N=S(C)(=O)[O-]: 221
COCNC(N)=O → COC[NH2+]C(=N)[O-]: 221
COCNC(=O)NCCO → COC[NH2+]/C([O-])=N/CCO: 225
COCNC(=O)NC(C)C → COC[NH2+]/C([O-])=N/C(C)C: 218
COCNC(=O)NF → COC[NH2+]/C([O-])=N/F: 208